Isomers by computed energy, kcal/mol (electronic energies, gas phase; best shapes found; from a machine-learned potential, ±0.6 kcal/mol)

O=C1C[C@H]2C[C@H]([SiH3])[C@H]2O1  0.0
C=C([SiH3])/C=C\CC(=O)O  4.6
O=C1C[C@@H]2C[C@@]([SiH3])(C2)O1  6.4
O=C(O)CC1C=C([SiH3])C1  9.9
O[C@H]1C[C@@H]2CC(=[SiH2])[C@@H]2O1  46.1

---

C=CC(=C)c1ccc(F)cc1  0.0
Fc1ccc(C2=CCC2)cc1  6.0
FC1=CC/C(=C2/C=CC2)C=C1  38.6